Loss of hydrogen fluoride: 6 computed examples (gas phase, no zero-point energy; products apart; closed-shell steps only; ±3 kJ/mol)

reaction energy in kJ/mol
CC(C)[C@H](C)[C@H](F)CO | C/C(=C\CO)C(C)C.F | 57
C#C/C(=N/C)OCC(C)F | C#C/C(=N/C)O/C=C/C.F | 73
C[C@]12[C@H](N)[C@H]1CCN2F | CC1=NCCC1[C]N.F | -70
O=C(O)CCCC(F)Cl | F.O=C(O)CC/C=C/Cl | 64
CSC(O)(F)CCO | CSC(=O)CCO.F | -16
C=C(C)CC(O)F | C=C(C)CC=O.F | 48